Easiest computed reactions found for C=C/C=C\Br, by partner (electronic energies, gas phase; relative to separate molecules; closed-shell steps only; machine-learned potential, ±0.6 kcal/mol)

- methyl hydroperoxide → COOC(C)/C=C\Br (barrier 46.7 kcal/mol, reaction energy -17.0 kcal/mol)
- nitrone → CN1CCC(/C=C\Br)O1 (barrier 12.3 kcal/mol, reaction energy -28.1 kcal/mol)
- formic acid → O[C@H]1OCC=C[C@H]1Br (barrier 44.5 kcal/mol, reaction energy -10.7 kcal/mol)
- 2-methoxybutadiene → COC1=CCC(/C=C\Br)CC1 (barrier 25.6 kcal/mol, reaction energy -40.8 kcal/mol)
- 1-methoxybutadiene → CO[C@H]1C=CC[C@@H](/C=C\Br)C1 (barrier 29.1 kcal/mol, reaction energy -37.8 kcal/mol)